[R]C(C)=O with formic acid (addition): calculated barriers for 9 substituents R (electronic energies, gas phase; relative to separate molecules; lowest routes found; from a machine-learned potential, ±0.6 kcal/mol)

R = aminomethyl: CC(=O)CN.O=CO → CC(O)(CN)OC=O

R,barrier / kcal/mol,reaction energy / kcal/mol
2-thienyl,12,-5
cyano,11,-10
H,8,-14
trimethylsilyl,7,-11
methyl,9,-10
difluoromethyl,9,-12
2-hydroxyethyl,11,-9
trifluoromethyl,8,-11
aminomethyl,10,-9